Easiest reactions found, calculated (gas phase, no zero-point energy; relative to separate molecules; products apart, ions in contact; closed-shell steps only)

Start: COCC(CO)(CO)OC
* CO.COC/C(=C\O)CO, barrier 3.03 ± 0.02 eV; ΔE 0.58 ± 0.02 eV  (loss of methanol)
* C=O.COCC(CO)OC, barrier 4.18 ± 0.02 eV; ΔE 0.85 ± 0.02 eV  (loss of formaldehyde)
* COC[C@H](O)[C@@H](CO)OC, barrier 5.33 ± 0.02 eV; ΔE -0.16 ± 0.02 eV

---

Start: CC#CN(P)C(C)Br
* Br.C=CN(P)C#CC, barrier 1.32 ± 0.02 eV; ΔE 0.98 ± 0.02 eV  (loss of hydrogen bromide)
* C=CBr.CC=C=NP, barrier 2.46 ± 0.02 eV; ΔE 0.66 ± 0.02 eV
* C[C@H]1[C]N(P)[C@H](Br)C1, barrier 2.74 ± 0.02 eV; ΔE 0.06 ± 0.02 eV

---

Start: COC[C@H]1S[C@H](S)C[C@@H]1C
* COC[C@@H](S)[C@@H](C)CC=S, barrier 1.79 ± 0.03 eV; ΔE 0.81 ± 0.03 eV
* CO[C@H]1CS[C@H](S)C[C@@H]1C, barrier 3.08 ± 0.03 eV; ΔE -0.14 ± 0.03 eV
* COC[C@@H](S)[C@@H](C)/C=C/S, barrier 3.13 ± 0.09 eV; ΔE 0.83 ± 0.03 eV
* COC[C@@H](S)[C@@H](C)/C=C\S, barrier 3.15 ± 0.09 eV; ΔE 0.85 ± 0.03 eV
* COC/C=C(\C)CC(S)S, barrier 3.41 ± 0.09 eV; ΔE 0.93 ± 0.03 eV

---

Start: C/C(S)=C/CO.O=C=C=CN=O
* C/C(=C/CO)SC(=O)/C=C\N=O, barrier 0.58 ± 0.09 eV; ΔE -1.95 ± 0.09 eV  (addition)
* C=C(S)C(CO)C(O)=C=CN=O, barrier 0.66 ± 0.09 eV; ΔE -0.78 ± 0.09 eV  (addition)

---

Start: C=C=C1C=CN1.C=CC(N)=C=O
* C=C[C@]1(N)C(=C)C2=C[C@@H](N2)C1=O, barrier 1.46 ± 0.04 eV; ΔE -0.93 ± 0.04 eV  ([4+2] cycloaddition)

---

Start: CBC(=O)C1=C=NOCC1
* C=C(C#N)C(=O)BC.C=O, barrier 0.16 ± 0.04 eV; ΔE -2.19 ± 0.03 eV  (retro-[4+2] cycloaddition)
* CBC1=NOCCC1=C=O, barrier 0.40 ± 0.03 eV; ΔE -2.01 ± 0.03 eV  ([1,3] shift of a group)

---

Start: CC(C)C(=C=C=O)C(N)(N)F
* CC(C)C(=C=C=O)C(=N)N.F, barrier 1.35 ± 0.03 eV; ΔE 0.22 ± 0.03 eV  (loss of hydrogen fluoride)
* CC(C)C#CC=O.N=C(N)F, barrier 2.55 ± 0.03 eV; ΔE 0.63 ± 0.03 eV
* C=CC.NC(N)(F)C#CC=O, barrier 2.79 ± 0.03 eV; ΔE 1.44 ± 0.03 eV  (loss of propene)
* CC(C)C1=C=C(O)NC1(N)F, barrier 2.83 ± 0.03 eV; ΔE 0.70 ± 0.03 eV

---

Start: CNC(N)(Cl)C(=S)OC
* CNC(=[NH2+])C(=S)OC.[Cl-], barrier 0.22 ± 0.03 eV; ΔE -0.14 ± 0.03 eV  (dissociation)
* CNC(=N)C(=S)OC.Cl, barrier 2.48 ± 0.03 eV; ΔE 0.28 ± 0.03 eV  (loss of hydrogen chloride)

---

Start: C=C1CON1.O=C/C=C/O
* O=CCC(O)CC1=NOC1, barrier 1.11 ± 0.03 eV; ΔE -1.44 ± 0.03 eV  (addition)

---

Start: C=CCC(C)(C)C=C=S
* C=C[C@H]1[C@H](C=S)C1(C)C, barrier 1.95 ± 0.09 eV; ΔE 0.06 ± 0.03 eV
* CC1(C)C=C(S)C=CC1, barrier 2.19 ± 0.03 eV; ΔE -1.10 ± 0.03 eV
* CC1(C)C#CSCCC1, barrier 2.40 ± 0.03 eV; ΔE 0.47 ± 0.03 eV
* C#CS.C=CC=C(C)C, barrier 2.47 ± 0.03 eV; ΔE 1.52 ± 0.03 eV
* C#CS.C=CCC(=C)C, barrier 2.56 ± 0.03 eV; ΔE 1.75 ± 0.03 eV

---

Start: C[C@H]1C[SiH2]O[C@@](C)(CO)C1
* C=C(CO)CC(C)C[SiH2]O, barrier 2.69 ± 0.03 eV; ΔE 0.61 ± 0.03 eV
* C/C(=C\O)CC(C)C[SiH2]O, barrier 2.91 ± 0.03 eV; ΔE 0.40 ± 0.03 eV
* C/C(=C\C(C)C[SiH2]O)CO, barrier 3.00 ± 0.03 eV; ΔE 0.56 ± 0.03 eV
* C=C(C)CC(C)(CO)O[SiH3], barrier 3.40 ± 0.03 eV; ΔE 1.24 ± 0.03 eV
* C/C=C/C(C)(CO)O[SiH2]C, barrier 3.93 ± 0.09 eV; ΔE 0.73 ± 0.03 eV

---

Start: CNOC(C)=N.S[C@@]12C[C@@H](C1)P2
* CNO[C@H](C)NP1[C@@H]2C[C@@]1(S)C2, barrier 2.23 ± 0.04 eV; ΔE -0.96 ± 0.04 eV  (addition)
* CN[C@@]1(S)C[C@@H](PNC(C)=O)C1, barrier 2.29 ± 0.09 eV; ΔE -3.82 ± 0.04 eV